Easiest reactions found, calculated (electronic energies, gas phase; products apart; closed-shell steps only; machine-learned potential)

CS(=O)(=O)c1cccc(C[SiH3])c1
- CS(=O)(=O)C12C=CCC(=C1)C[SiH2]2: activation energy 96.9 ± 0.8 kcal/mol; ΔE 77.3 ± 2.2 kcal/mol

O=[N+]([O-])Oc1cccc(CS)c1
- O=NOC1C(=O)C=CC=C1CS: activation energy 32.6 ± 2.2 kcal/mol; ΔE -9.7 ± 0.8 kcal/mol

CC(=O)c1cccc(C)c1
- C=C(O)c1cccc(C)c1: activation energy 67.0 ± 0.4 kcal/mol; ΔE 12.5 ± 0.4 kcal/mol
- C=C=O.Cc1ccccc1: activation energy 86.5 ± 0.5 kcal/mol; ΔE 31.1 ± 0.4 kcal/mol
- CC(=O)C1=C=C(C)C=CC1: activation energy 117.3 ± 0.5 kcal/mol; ΔE 76.3 ± 0.5 kcal/mol

C=CCCc1cccc(N)c1
- C=CCC1C=CC(N)=CC1=C: activation energy 49.0 ± 0.8 kcal/mol; ΔE 29.0 ± 0.8 kcal/mol
- NC1=C[C@@H]2C=C3CC[C@@H]2C[C@@H]13: activation energy 72.0 ± 0.8 kcal/mol; ΔE 57.6 ± 0.8 kcal/mol
- N[C@@]12C=C[C@H]3C[C@@H]1CCC3=C2: activation energy 74.2 ± 0.8 kcal/mol; ΔE 61.2 ± 0.8 kcal/mol
- C[C@@H]1C[C@H]1c1cccc(N)c1: activation energy 75.1 ± 2.1 kcal/mol; ΔE 3.2 ± 0.8 kcal/mol
- C=CCCC1=CC(=N)CC=C1: activation energy 80.2 ± 0.8 kcal/mol; ΔE 26.4 ± 0.8 kcal/mol